Calculated reaction energies (gas phase, electronic energies; from a machine-learned potential, ±0.5 kcal/mol)

F[C@@H]1N=N[C@@H]2C[C@H]12

| product | reaction energy (kcal/mol) |
|---|---|
| C=C/C=N\N=C\F | -2.2 |
| FC1=NN=CCC1 | -17.5 |
| FC1C=CC=NN1 | -23.4 |